Calculated reactions, lowest barriers found (gas phase, no zero-point energy; relative to the pair in contact; machine-learned potential, ±0.6 kcal/mol)

reaction, barrier, reaction energy (kcal/mol)
C=CCCl.C[C+](C)C>>CC(C)(C)C[CH+]CCl,0.9,-1.2
C=CCCl.C[C+](C)C>>CC(C)[C@@H](C)[C@H]1C[Cl+]1,62.0,-4.5